Calculated relative energies of isomers, kJ/mol (gas phase, electronic energies; best shapes found; machine-learned potential)

C=C(C)N([O-])/C(CC=N)=[NH+]/C < C=C1CNCCC1(N=O)NC < C=C(C)C(CC=N)(N=O)NC
0, 28 ± 3, 50 ± 3

---

O=C1CCCC1(O)CO < CCCC(=O)C(=O)CO < CCCC(=O)/C(O)=C\O
0, 40 ± 2, 44 ± 2

---

O=C=NCC1PC/C1=C\F < OC1=NC[C@]12P1C[C@@]12CF < C=N/C(O)=C1\PC\C1=C/F < OC1=NCC12PC/C2=C\F < O=C1N2C[C@]12[C@]1(CF)CP1 < OC1=NCC2=[PH]1C/C2=C\F
0, 89 ± 3, 94 ± 3, 96 ± 3, 177 ± 3, 218 ± 3

---

CC(C)=C(F)C=O < C=C(C)C(F)C=O < C=C(C)/C(F)=C\O < CC1=C(F)C(O)C1 < CC1(C)OC=C1F
0, 19 ± 2, 47 ± 2, 69 ± 2, 117 ± 2

---

CC=C=C1CC=CC1C < C/C=C1/[C@H]2[C@@H](C)C=C[C@@H]12 < CC#C[C@]12CC[C@H]1[C@H]2C
0, 26 ± 2, 111 ± 2

---

CC(=O)NCC(C)Cl < C[C@@]1(O)NCC[C@@H]1Cl < C[C@]1(O)C[C@@H](Cl)CN1 < CC(=O)CC(Cl)CN
0, 53 ± 2, 58 ± 2, 64 ± 2

---

CN[C@@H](C)[C@@H](C)[C@@H](N)O < CO[C@H](N)[C@H](C)[C@H](C)N < CO[C@H](N)[C@H](C)CCN
0, 12 ± 3, 24 ± 3

---

COC(C)C=N < COC1CCN1 < COC1CNC1 < C=[O+][CH-]CNC
0, 45 ± 2, 69 ± 2, 250 ± 2

---

CC1=CSC/C1=C/Cl < C/C(C=S)=C1/CC1Cl < C/C(=C/S)C1=CC1Cl < C/C(=C/SCl)C1=CC1
0, 140 ± 2, 178 ± 2, 220 ± 2

---

CC/C=C1/CCOC1O < CC/C=C(\C=O)CCO < CCC1OCC/C1=C\O < O/C=C(/CCO)C1CC1
0, 14 ± 2, 19 ± 2, 86 ± 2